Isomers, calculated energies in kcal/mol (gas phase, electronic energies; best shapes found; ±0.6 kcal/mol)

C#CC1(C(=O)P)CC1 < C=C=C1CC1C(=O)P < C#C[C@@]12C[C@@H]1[C@]2(O)P
0.0, 10.9, 31.4